Lowest calculated barriers found (gas phase, no zero-point energy; products apart; from a machine-learned potential, ±0.6 kcal/mol)

reactant: O=C(O)CCSCO
product: C=O.O=C(O)CCS
barrier: 52.7 kcal/mol
reaction energy: 17.7 kcal/mol

reactant: O=C(O)CCSCO
product: C=CC(=O)O.OCS
barrier: 58.3 kcal/mol
reaction energy: 22.8 kcal/mol

reactant: O=C(O)CCSCO
product: O.O=C=CCSCO
barrier: 79.1 kcal/mol
reaction energy: 36.6 kcal/mol

reactant: O=C(O)CCSCO
product: CCSCO.O=C=O
barrier: 79.7 kcal/mol
reaction energy: -5.8 kcal/mol

reactant: O=C(O)CCSCO
product: OC1SCCC1(O)O
barrier: 82.0 kcal/mol
reaction energy: 2.8 kcal/mol

reactant: O=C(O)CCSCO
product: O.O=C1CCSC1O
barrier: 82.6 kcal/mol
reaction energy: 14.1 kcal/mol